Calculated reactions, lowest barriers found (gas phase, electronic energies; products apart; ±0.6 kcal/mol)

**C[C@]1(OC[C@@H](N)O)CO1**
→ CC1(OCC=O)CO1.N: activation energy 42 kcal/mol, ΔE = 14 kcal/mol
→ C=C(CO)OCC(N)O: activation energy 46 kcal/mol, ΔE = -6 kcal/mol
→ C[C@H](C=O)OC[C@@H](N)O: activation energy 48 kcal/mol, ΔE = -16 kcal/mol
→ CC1(OCC=N)CO1.O: activation energy 55 kcal/mol, ΔE = 15 kcal/mol
→ C[C@@]1(O)CN[C@@H](O)CO1: activation energy 57 kcal/mol, ΔE = -29 kcal/mol
→ CC(C)(O)OCC(N)=O: activation energy 63 kcal/mol, ΔE = -44 kcal/mol
→ CC1(O/C=C/N)CO1.O: activation energy 65 kcal/mol, ΔE = 17 kcal/mol
→ C=C1CO1.NC(O)CO: activation energy 76 kcal/mol, ΔE = 30 kcal/mol